Computed barriers and reaction energies (electronic energies, gas phase; reactants and products apart; closed-shell steps only)

reactant: C/C=C(\N)C(F)(C[SH:3])/[CH:1]=[CH:2]/N
product: C/C=C(\N)[C@]1(F)C[S:3][C@H:1]1[CH2:2]N
bonds: broken S3–H4; formed C1–S3, C2–H4
barrier: 2.54 ± 0.09 eV
reaction energy: 0.02 ± 0.03 eV

reactant: C/[CH:1]=[C:2](\N)C(F)(/C=C/N)C[SH:3]
product: C[C@H:1]1[C@H:2](N)[C@@](F)(/C=C/N)C[S:3]1
bonds: broken S3–H4; formed C1–S3, C2–H4
barrier: 2.62 ± 0.09 eV
reaction energy: -0.77 ± 0.03 eV

reactant: C/[CH:1]=C(/C(F)(CS)/[CH:3]=[CH:4]/N)[NH2:2]
product: C[C@H:1]1C(=[NH:2])[C@](F)(CS)[CH2:3][C@H:4]1N
bonds: broken N2–H5; formed C1–C4, C3–H5
barrier: 2.63 ± 0.03 eV
reaction energy: -0.69 ± 0.03 eV

reactant: C/[CH:1]=C(/C(F)(CS)/[CH:3]=[CH:4]/N)[NH2:2]
product: C[C@H:1]1C(=[NH:2])[C@](F)(CS)[C@H:3]1[CH2:4]N
bonds: broken N2–H5; formed C1–C3, C4–H5
barrier: 2.81 ± 0.03 eV
reaction energy: 0.27 ± 0.03 eV

reactant: C/C=C(\N)[C:1](CS)([F:2])/[CH:3]=C/N
product: C/C=C(\N)[C:1](CS)=[C:3]=CN.[FH:2]
bonds: broken C1–F2, C3–H4; formed F2–H4
barrier: 2.87 ± 0.03 eV
reaction energy: 1.07 ± 0.03 eV

reactant: C/C=C(\N)C(F)(CS)/[CH:1]=C/[NH2:2]
product: C/C=C(\N)C(F)(CS)/[C-:1]=C/[NH3+:2]
bonds: broken C1–H3; formed N2–H3
barrier: 3.14 ± 0.03 eV
reaction energy: 2.85 ± 0.03 eV

reactant: C(N[SH:3])=[CH2:2].ClC1([SH:1])CNC1
product: C(=[NH+]\[S-:3])/[CH3:2].ClC1([SH:1])CNC1
bonds: broken S1–H4, S3–H5; formed S1–H5, H4–C2
barrier: 0.77 ± 0.03 eV
reaction energy: -0.02 ± 0.03 eV

reactant: ClC1([SH:1])CNC1.SN[CH:3]=[CH2:2]
product: SN[CH:3]([S:1]C1(Cl)CNC1)[CH3:2]
bonds: broken S1–H4; formed S1–C3, H4–C2
barrier: 1.36 ± 0.03 eV
reaction energy: -0.98 ± 0.03 eV

reactant: SC1(Cl)C[NH:1]C1.SN[CH:3]=[CH2:2]
product: SN[CH2:3][CH2:2][N:1]1CC(S)(Cl)C1
bonds: broken N1–H4; formed N1–C2, H4–C3
barrier: 2.37 ± 0.03 eV
reaction energy: -0.71 ± 0.03 eV

reactant: C[NH:1]c1c(=O)cc(CO)[nH][n:2]1
product: C/[N:1]=c1\c(=O)cc(CO)[nH][nH:2]1
bonds: broken N1–H3; formed N2–H3
barrier: 2.64 ± 0.03 eV
reaction energy: 1.22 ± 0.03 eV

reactant: CNc1c(=O)cc(CO)[nH:2][n:1]1
product: CNc1c([O-])cc(CO)[n:2][nH+:1]1
bonds: broken N2–H3; formed N1–H3
barrier: 2.65 ± 0.03 eV
reaction energy: 0.30 ± 0.03 eV

reactant: CNc1n[nH][c:1]([CH2:2][OH:3])cc1=O
product: CNc1n[nH][cH:1]cc1=O.[CH2:2]=[O:3]
bonds: broken C1–C2, O3–H4; formed C1–H4
barrier: 4.18 ± 0.03 eV
reaction energy: 0.95 ± 0.03 eV

reactant: CNc1n[nH:1]c(CO)cc1=[O:2]
product: CNc1n[n:1]c(CO)cc1[OH:2]
bonds: broken N1–H3; formed O2–H3
barrier: 4.64 ± 0.04 eV
reaction energy: 0.38 ± 0.03 eV

reactant: CC(/C(N)=C\[OH:2])=[C:1]=CO
product: CC(=C(\N)C=[O:2])/[CH:1]=C/O
bonds: broken O2–H3; formed C1–H3
barrier: 0.70 ± 0.03 eV
reaction energy: -1.29 ± 0.03 eV

reactant: CN[SiH2:1]CF.SCO[CH:3]=[O:2]
product: CN[SiH:1](CF)[O:2][CH2:3]OCS
bonds: broken Si1–H4; formed Si1–O2, H4–C3
barrier: 1.51 ± 0.03 eV
reaction energy: -1.41 ± 0.03 eV

reactant: C[NH:1][SiH2]CF.SCO[CH:3]=[O:2]
product: C[N:1]([SiH2]CF)[CH:3](OCS)[OH:2]
bonds: broken N1–H4; formed N1–C3, H4–O2
barrier: 1.80 ± 0.03 eV
reaction energy: -0.11 ± 0.03 eV

reactant: CN[SiH2:1][CH2:2]F.SCO[CH:4]=[O:3]
product: CN[SiH2:1][O:3][CH:4](OCS)[CH2:2]F
bonds: broken Si1–C2; formed Si1–O3, C2–C4
barrier: 2.07 ± 0.03 eV
reaction energy: -1.40 ± 0.03 eV

reactant: CP(C)[C:1]1=C([O-])OC(=O)C1CC=[O:2]
product: CP(C)[C@@:1]12C(=O)OC(=O)[C@@H]1C[CH-][O:2]2
bonds: formed C1–O2
barrier: 2.53 ± 0.04 eV
reaction energy: 2.51 ± 0.04 eV

reactant: CP(C)C1=C([O-])OC(=O)C1[CH2:1]C=[O:2]
product: CP(C)C1=C([O-])OC(=O)C1/[CH:1]=C/[OH:2]
bonds: broken C1–H3; formed O2–H3
barrier: 3.11 ± 0.04 eV
reaction energy: 0.55 ± 0.04 eV

reactant: C[P:1](C1=C([O-])OC(=O)C1C[CH:3]=[O:4])[CH3:2]
product: C[P:1]1C2=C([O-])OC(=O)[C@H]2C[C@H:3]1[O:4][CH3:2]
bonds: broken P1–C2; formed P1–C3, C2–O4
barrier: 3.72 ± 0.10 eV
reaction energy: 0.63 ± 0.04 eV